[3,3] sigmatropic shift: 10 computed examples (electronic energies, gas phase; closed-shell steps only; from a machine-learned potential)

barrier, reaction energy in kcal/mol
- C=C(C)C#COC1C=C1 → C=C(C)C(=C=O)C1C=C1: 15.0 ± 0.4, -36.1 ± 0.4
- C=CSNC#CC → CC(=C=N)CC=S: 17.3 ± 0.5, -25.0 ± 0.5
- C/N=C(\C=C/OC)OC#CBr → CN=C=CC(OC)C(Br)=C=O: 24.8 ± 0.8, -26.7 ± 0.8
- C=NC(C)(O)OC(=C)C → CC(=O)CC/N=C(/C)O: 25.2 ± 0.6, -24.7 ± 0.6
- C#CC(=O)CN=O → C=NOC=C=C=O: 29.8 ± 0.5, -14.6 ± 0.5
- C=CC(=C)CO/C(Cl)=N/N → C=CC(=C)CN(N)C(=O)Cl: 31.0 ± 0.7, -19.6 ± 0.7
- C=C=C(N)OC(=O)CC → CCC(=O)OCC#CN: 44.3 ± 0.6, 2.2 ± 0.6
- C=C1O[C@@H](C#N)[C@@H](O)S1 → O=C1CN=C=CC(O)S1: 50.6 ± 0.6, 19.9 ± 0.6
- C=C/C(=C/Cl)CC(F)=S → C=C(F)SCC=C=CCl: 50.9 ± 0.6, 26.8 ± 0.6
- O=C(/C=C/[O-])CCc1ccccc1 → C=C(/C=C/[O-])OC1C=CC=CC1=C: 76.0 ± 0.5, 65.5 ± 0.6